Calculated relative energies of isomers, kcal/mol (gas phase, no zero-point energy; best shapes found; ±0.5 kcal/mol)

isomer,energy
CC(=O)OC(N)Br,0.0
CC(O)(Br)OC=N,11.7
C=C(O)OC(N)Br,26.1